Computed activation energies (gas phase, electronic energies; closed-shell steps only; machine-learned potential)

reaction, barrier (kcal/mol)
C[C@]12C[C@H]1S[C@@H]2O -> C[C@]1(C=O)C[C@H]1S | 34.3 ± 0.5
C[C@]12C[C@H]1S[C@@H]2O -> C/C(=C\O)CC=S | 37.2 ± 0.5
C[C@]12C[C@H]1S[C@@H]2O -> CC1(C(O)S)C=C1 | 66.9 ± 2.1
C[C@]12C[C@H]1S[C@@H]2O -> CC(C=O)CC=S | 74.7 ± 0.5
CN/C=C(/N=N)ON -> C/N=C/[C]N=N.NO | 44.4 ± 0.6